[1,4] shift of a group: 4 computed examples (gas phase, no zero-point energy; closed-shell steps only)

(barrier, reaction energy; kcal/mol)
C#CC1=CC(=O)C=CC1([O-])OC | COC=C=C1C=C([O-])C=CC1=O | 28.9 ± 0.5 | -14.9 ± 0.5
CS/C(=C/N=N)CC(C)=O | C=C(/C=[N+](/[NH-])C(C)=O)SC | 39.8 ± 0.7 | +21.6 ± 0.7
CB(N)COC#N | C=[O+]/[C-]=N/B(C)N | 71.8 ± 2.1 | +50.1 ± 2.1
CSC(=O)CN | C[NH2+]CC(=O)[S-] | 72.9 ± 0.5 | +16.2 ± 0.5